Isomers, calculated energies in kcal/mol (electronic energies, gas phase; best shapes found)

C[C@@H](O)[C@@H](N)C/N=C/F  0
C[C@@H](O)[C@@H](N)/C=N/CF  2 ± 1
C[C@@H](O)[C@@H](N)[C@H]1N[C@@H]1F  14 ± 1
C[C@@H](O)[C@@H](N)/C=[NH+]/[CH-]F  40 ± 1

S=CC1=N[C@@H]2CO[C@H]1C2  0
S=C=C1CCOCC=N1  19 ± 2
S=C=C=NC1CCOC1  34 ± 2
[S-]C=C=[N+]=C1CCOC1  36 ± 2

CNC(NC=O)C(C)C  0
CNC(N)C(C)(C)C=O  13 ± 1
CN[C@@H]1N[C@@H](O)C1(C)C  24 ± 1

C=C(N)CC(F)F  0
CC(F)C(=N)CF  6 ± 1
C/C(F)=C(/N)CF  8 ± 1
N/C(=C\F)CCF  10 ± 1
C=C(N)C(F)CF  10 ± 1
N[C@@]1(CF)C[C@H]1F  24 ± 1
[NH3+][C@@]1([CH-]F)C[C@H]1F  96 ± 1

C#C[SiH](N)/C=C(\O)CCC  0
CCC/C(O)=C1/NC=C[SiH2]1  3 ± 1
C#C[SiH2]/C(N)=C(/O)CCC  24 ± 1
C=C1[SiH2]C1(N)C(=O)CCC  37 ± 1
CCC[C@@]1(O)C=C2[SiH2][C@]21N  74 ± 1

FC/C=C/C=C/Br  0
FC[C@@H]1C=C[C@H]1Br  9 ± 1
FC(CBr)C1C=C1  32 ± 1
FCC(Br)C1C=C1  32 ± 1